Isomers by computed energy, kcal/mol (gas phase, no zero-point energy; best shapes found; from a machine-learned potential)

| isomer | energy |
|---|---|
| C=C(C)CC1SNCSS1 | 0.0 |
| C=C(C)CC(=S)SNCS | 11.3 ± 0.7 |
| C=C(C)/C=C/SSCNS | 15.8 ± 0.7 |
| C=NSC(CC(=C)C)SS | 15.8 ± 0.7 |
| C=C(C)C/C=[S+]/SCN[S-] | 49.7 ± 2.1 |